Loss of bromomethane, calculated barrier and reaction energy (electronic energies, gas phase; products apart; closed-shell steps only; machine-learned potential, ±0.6 kcal/mol)

barrier, reaction energy in kcal/mol
C=NC(C)(/C=C(/C)N)CBr → C=N/C(C)=C/C(C)=N.CBr: 66.6, 20.9
C/C=C(/C)C(C)(O)CBr → C/C=C(/C)C(C)=O.CBr: 87.0, 9.6
O=P(O)(O)CBr → CBr.O=P(=O)O: 69.3, 38.6
CNC(O)(CBr)N(C)O → CBr.CNC(=O)N(C)O: 59.0, -6.7